Calculated reactions (gas phase, electronic energies; relative to separate molecules; closed-shell steps only)

Start: CN.O=CCC(=O)O

| product | barrier (kcal/mol) | kind |
|---|---|---|
| CNC(O)CC(=O)O | 24.1 ± 0.6 | addition |
| CNC(=O)CC=O.O | 31.0 ± 0.6 |  |
| CNC(O)(O)CC=O | 34.4 ± 0.6 | addition |

Start: CC(=O)Cc1ccccc1

| product | barrier (kcal/mol) | kind |
|---|---|---|
| C/C(O)=C\c1ccccc1 | 64.2 ± 0.4 | [1,3] hydrogen shift |
| C=C(O)Cc1ccccc1 | 69.8 ± 0.4 | [1,3] hydrogen shift |
| C/C(O)=C/c1ccccc1 | 72.5 ± 0.4 | [1,3] hydrogen shift |
| CC1=C[C@H]2C=CC=C[C@H]2O1 | 78.5 ± 2.1 |  |
| C[C@H]1C=C2C=CC=C[C@H]2O1 | 79.5 ± 0.4 |  |
| C=C1C=CC=CC1.C=C=O | 80.9 ± 0.4 | loss of ketene |
| C[C@H]1C=C2C=CC=C[C@@H]2O1 | 81.8 ± 0.4 |  |
| C=C1CC2(C=CC=CC2)O1 | 83.5 ± 2.1 |  |
| C.O=C=Cc1ccccc1 | 83.6 ± 0.4 | loss of methane |
| C=C=O.Cc1ccccc1 | 89.1 ± 0.4 | loss of ketene |
| CC(=O)/C=C1\C=CC=CC1 | 89.5 ± 0.4 | [1,3] hydrogen shift |
| CC(=O)/C=C1/C=CC=CC1 | 90.7 ± 0.4 | hydrogen shift |
| O=C1CC2=CCC=CC2C1 | 95.8 ± 2.0 |  |
| CC(=O)C=C1C=CCC=C1 | 98.5 ± 0.5 | [1,5] hydrogen shift |

Start: COO/C=C/CC(C)(C)C

| product | barrier (kcal/mol) | kind |
|---|---|---|
| C=O.CC(C)(C)CCC=O | 13.2 ± 0.5 | loss of formaldehyde |
| COC(C=O)CC(C)(C)C | 17.9 ± 2.0 | [1,3] shift of a group |

Start: O=C(O)CCC(=O)C(F)F

| product | barrier (kcal/mol) | kind |
|---|---|---|
| OC1(O)CC=C(C(F)F)O1 | 48.5 ± 0.7 |  |
| O=C1CCC(O)(C(F)F)O1 | 48.8 ± 0.7 |  |
| OC1=CCC(O)(C(F)F)O1 | 53.3 ± 0.7 |  |
| O=C(CC=C(O)O)C(F)F | 74.6 ± 0.7 | [1,3] hydrogen shift |
| CCC(=O)C(F)F.O=C=O | 79.3 ± 0.7 | loss of carbon dioxide |
| O.O=C=CCC(=O)C(F)F | 81.8 ± 0.7 | loss of water |